Easiest reactions found, calculated (gas phase, electronic energies; products apart; closed-shell steps only)

# C[C@]1(O)C[C@@H](CCl)C1

| product | barrier (kcal/mol) | reaction energy (kcal/mol) | kind |
|---|---|---|---|
| CC1=CC(CCl)C1.O | 72.4 ± 0.6 | 18.1 ± 0.6 | loss of water |
| C=C1CC(CCl)C1.O | 73.8 ± 0.6 | 18.7 ± 0.6 | loss of water |
| CC(=O)CC(C)CCl | 74.2 ± 0.6 | -16.3 ± 0.6 |  |
| C=CCC(C)(O)CCl | 85.4 ± 2.1 | -2.2 ± 0.6 |  |

# CC[C@@](S)(CO)[C@@](C)(N)F

| product | barrier (kcal/mol) | reaction energy (kcal/mol) | kind |
|---|---|---|---|
| CCC(S)(CO)C(C)=N.F | 39.4 ± 0.7 | 17.2 ± 0.7 | loss of hydrogen fluoride |
| CC(N)F.CCC(=S)CO | 78.0 ± 0.7 | 19.7 ± 0.7 |  |
| CC.CC(N)(F)C(=S)CO | 80.6 ± 0.7 | 21.8 ± 0.7 | loss of ethane |
| C=O.CC[C@H](S)[C@@](C)(N)F | 93.2 ± 0.7 | 21.5 ± 0.7 | loss of formaldehyde |